Easiest reactions found, calculated (gas phase, electronic energies; reactants and products apart; closed-shell steps only)

Start: OCCC(=S)Br
→ Br.OCC=C=S: barrier 37 ± 1 kcal/mol   ΔE +23 ± 1 kcal/mol  (loss of hydrogen bromide)
→ Br.S=C1CCO1: barrier 38 ± 1 kcal/mol   ΔE +14 ± 1 kcal/mol  (loss of hydrogen bromide)
→ C=C(S)Br.C=O: barrier 39 ± 1 kcal/mol   ΔE +26 ± 1 kcal/mol  (loss of formaldehyde)
→ SC1(Br)CCO1: barrier 47 ± 1 kcal/mol   ΔE +11 ± 1 kcal/mol
→ OC/C=C(\S)Br: barrier 49 ± 1 kcal/mol   ΔE +6 ± 1 kcal/mol
→ BrC1CCOS1: barrier 81 ± 1 kcal/mol   ΔE +4 ± 1 kcal/mol

* * *

Start: C/C=C1\C(=O)CCN1OC
→ C=O.CCC1=NCCC1=O: barrier 25 ± 1 kcal/mol   ΔE -27 ± 1 kcal/mol  (loss of formaldehyde)
→ C=CC1=C(O)CCN1OC: barrier 38 ± 1 kcal/mol   ΔE +14 ± 1 kcal/mol  ([1,5] hydrogen shift)
→ CC=C=NCCC(=O)OC: barrier 54 ± 2 kcal/mol   ΔE -27 ± 1 kcal/mol

* * *

Start: CC1=C(O)C(=S)C(C#N)NC1
→ CC1=C(O)[C@@H]2S[C@]2(C#N)NC1: barrier 46 ± 1 kcal/mol   ΔE +11 ± 1 kcal/mol
→ C[C@@]12CN[C@@H](C1=N)C(=S)C2=O: barrier 75 ± 1 kcal/mol   ΔE +13 ± 1 kcal/mol
→ C[C@@]12CN[C@H](C#N)[C@@H](S1)C2=O: barrier 76 ± 2 kcal/mol   ΔE +3 ± 1 kcal/mol

* * *

Start: N[C@@]1(C=O)O[C@@H]1Cl
→ NC(Cl)(C=O)C=O: barrier 9 ± 1 kcal/mol   ΔE -16 ± 1 kcal/mol
→ NC(=C=O)OCCl: barrier 50 ± 1 kcal/mol   ΔE +14 ± 1 kcal/mol

* * *

Start: C[C@@]12CC=C(C=O)[C@]1(S)C2
→ C[C@@]12CC=C3[C@H](O)S[C@]31C2: barrier 46 ± 1 kcal/mol   ΔE +23 ± 1 kcal/mol
→ CC1=CCC(C=O)=C(S)C1: barrier 52 ± 1 kcal/mol   ΔE -14 ± 1 kcal/mol
→ CC1C=CC(C=O)=C(S)C1: barrier 53 ± 1 kcal/mol   ΔE -14 ± 1 kcal/mol
→ CC1CC=C(C=O)C(=S)C1: barrier 56 ± 1 kcal/mol   ΔE -15 ± 1 kcal/mol
→ CC1(C)CC=C(C=O)C1=S: barrier 61 ± 1 kcal/mol   ΔE -15 ± 1 kcal/mol
→ CC1=CC(S)=C(C=O)CC1: barrier 62 ± 1 kcal/mol   ΔE -16 ± 1 kcal/mol
→ C=C1CCC(C=O)=C(S)C1: barrier 65 ± 1 kcal/mol   ΔE -10 ± 1 kcal/mol

* * *

Start: NC(=S)N=O.NCC#C[SiH3]
→ NC=C=C([SiH3])ONC(N)=S: barrier 18 ± 1 kcal/mol   ΔE -27 ± 1 kcal/mol  (addition)
→ NCC#C[SiH2]ONC(N)=S: barrier 19 ± 1 kcal/mol   ΔE -66 ± 1 kcal/mol  (addition)
→ N=C(N=O)S/C(=C/[SiH3])CN: barrier 22 ± 2 kcal/mol   ΔE -18 ± 1 kcal/mol  (addition)

* * *

Start: C1=C2CCP2C1.CN1OC1CCl
→ C=NC(CCl)O[PH]12CC=C1CC2: barrier 23 ± 1 kcal/mol   ΔE -53 ± 1 kcal/mol
→ C=N[C@@H](CCl)O[C@H]1CP2CC[C@H]12: barrier 31 ± 1 kcal/mol   ΔE -84 ± 1 kcal/mol

* * *

Start: CC(C)(N)/C(N)=C/CN
→ C=CC(=N)C(C)(C)N.N: barrier 37 ± 1 kcal/mol   ΔE +13 ± 1 kcal/mol  (loss of ammonia)
→ CC1(C)NC1(N)CCN: barrier 63 ± 1 kcal/mol   ΔE +13 ± 1 kcal/mol
→ C=C(C)/C(N)=C/CN.N: barrier 72 ± 1 kcal/mol   ΔE +14 ± 1 kcal/mol  (loss of ammonia)
→ CC(C)(N)[C@@H](N)[C@@H]1CN1: barrier 92 ± 1 kcal/mol   ΔE +17 ± 1 kcal/mol

* * *

Start: CCNNSC(=O)C#N
→ CCNC(=O)C#N.N=S: barrier 43 ± 1 kcal/mol   ΔE +3 ± 2 kcal/mol
→ CCNN1SC(=O)C1=N: barrier 72 ± 1 kcal/mol   ΔE +3 ± 1 kcal/mol

* * *

Start: CSP(C(C)=N)/C(Cl)=C(/C)S
→ CC=N.CS/P=C(/Cl)C(C)=S: barrier 48 ± 1 kcal/mol   ΔE +24 ± 1 kcal/mol
→ CSP1[C@@H](C)N[C@]1(Cl)C(C)=S: barrier 56 ± 2 kcal/mol   ΔE +5 ± 1 kcal/mol
→ C=S.CC(=N)/P=C(/Cl)C(C)S: barrier 57 ± 1 kcal/mol   ΔE +48 ± 1 kcal/mol
→ C.CSP(C#N)/C(Cl)=C(/C)S: barrier 103 ± 1 kcal/mol   ΔE +6 ± 1 kcal/mol  (loss of methane)

* * *

Start: CCC(F)(F)C(C)C
→ C/C=C(\F)C(C)C.F: barrier 64 ± 1 kcal/mol   ΔE +22 ± 1 kcal/mol  (loss of hydrogen fluoride)
→ CCC(F)=C(C)C.F: barrier 65 ± 1 kcal/mol   ΔE +22 ± 1 kcal/mol  (loss of hydrogen fluoride)
→ C/C=C(/F)C(C)C.F: barrier 68 ± 1 kcal/mol   ΔE +24 ± 1 kcal/mol  (loss of hydrogen fluoride)
→ CCC(F)C(C)(C)F: barrier 90 ± 1 kcal/mol   ΔE +7 ± 1 kcal/mol
→ CC(C)[C@@H](F)[C@@H](C)F: barrier 92 ± 1 kcal/mol   ΔE +10 ± 1 kcal/mol

* * *

Start: C/C=C1\O[C@@H](N)[C@@]1(C)NO
→ CCC(=O)C(C)(C=N)NO: barrier 35 ± 1 kcal/mol   ΔE -13 ± 1 kcal/mol
→ C/C=C1/N[C@](C)(O)[C@H](N)O1: barrier 63 ± 1 kcal/mol   ΔE -54 ± 1 kcal/mol
→ C/C=C(/O)OC(N)C(C)=N: barrier 63 ± 2 kcal/mol   ΔE -40 ± 1 kcal/mol